Computed activation energies (gas phase, electronic energies; ±0.6 kcal/mol)

product, barrier (kcal/mol)

CC[Si](C)(CF)NC
CC[Si](C)(F)CNC	49.9
CCC[Si](C)(F)NC	59.1
C.CC/[Si](CF)=N\C	82.4
C/N=[Si](/C)CF.CC	83.6
CC/[Si](C)=N\C.CF	84.3
C=[Si](CC)NC.CF	87.8
C=[Si](CF)NC.CC	89.5